Computed reactions, easiest found (gas phase, no zero-point energy; ±0.5 kcal/mol)

Start: CC#C/C=C(/C)C(=O)OC

| product | reaction energy (kcal/mol) | barrier (kcal/mol) |
|---|---|---|
| COC1=C(C)C=C=C(C)O1 | 35.6 | 36.8 |